Calculated reactions (gas phase, electronic energies; closed-shell steps only; machine-learned potential)

Start: C/C=C(\C)C(O)=C(C)C

| product | barrier (kJ/mol) | kind |
|---|---|---|
| CC1=C(O)C(C)(C)C1C | 166 ± 2 | ring closure (ring of 4) |
| C/C=C(\C)C(=O)C(C)C | 242 ± 2 | [1,3] hydrogen shift |
| CCC1(C)OC1=C(C)C | 270 ± 2 |  |


Start: ClCC1=CCN1

| product | barrier (kJ/mol) | kind |
|---|---|---|
| C=CC(=N)CCl | 129 ± 2 | ring opening |
| ClCC1=[NH+][CH-]C1 | 223 ± 2 | [1,2] hydrogen shift |
| C=C1NCC1Cl | 228 ± 9 | [1,3] shift of a group |
| C=C1C=CN1.Cl | 231 ± 2 | loss of hydrogen chloride |
| Cl/C=C1\[CH-]C[NH2+]1 | 319 ± 2 | [1,3] hydrogen shift |


Start: CC(C)(P)C[C@]12O[C@H]1S2

| product | barrier (kJ/mol) | kind |
|---|---|---|
| CC(C)(P)CC(=S)C=O | 16 ± 3 |  |
| CC(C)(P)CC(=O)C=S | 17 ± 3 |  |


Start: CBC(CNC)NC#CC

| product | barrier (kJ/mol) | kind |
|---|---|---|
| CB[C@H]1CN(C)[C@H](C)[C]N1 | 261 ± 3 |  |